Reactions found by calculation (electronic energies, gas phase; reactants and products apart; ±0.6 kcal/mol)

C[C:1](=O)[O:2]C1=[CH:3]CSC1 → C[C:1](=O)[CH:3]1CSCC1=[O:2] ([1,3] shift of a group): broken C1–O2; formed C1–C3; barrier 51.7 kcal/mol; ΔE = -4.4 kcal/mol

O=[C:2]([CH3:1])[O:3]C1=[CH:4]CSC1 → C1SC[CH2:4]C1=[O:3].O=[C:2]=[CH2:1] (loss of ketene): broken C1–H5, C2–O3; formed C4–H5; barrier 61.2 kcal/mol; ΔE = 24.2 kcal/mol

CC(=O)OC1=C[CH2:1][S:2][CH2:3]1 → CC(=O)O/C(C=[CH2:1])=[CH:3]/[SH:2] (rearrangement): broken C1–S2, C3–H4; formed S2–H4; barrier 62.0 kcal/mol; ΔE = 16.4 kcal/mol

O=[C:2]([CH3:1])[O:3]C1=CCSC1 → C1=C([OH:3])CSC1.O=[C:2]=[CH2:1] (loss of ketene): broken C1–H4, C2–O3; formed O3–H4; barrier 70.3 kcal/mol; ΔE = 34.3 kcal/mol

C[C:1](=O)[O:2]C1=CCS[CH2:3]1 → C1=C([O-:2])[CH:3]=[S+]C1.C[CH:1]=O (loss of acetaldehyde): broken C1–O2, C3–H4; formed C1–H4; barrier 72.0 kcal/mol; ΔE = 55.7 kcal/mol

CC(=[O:1])[O:2][C:3]1=CCS[CH2:4]1 → C1=[C:3]=[CH:4]SC1.CC([OH:1])=[O:2] (loss of acetic acid): broken O2–C3, C4–H5; formed O1–H5; barrier 82.0 kcal/mol; ΔE = 66.9 kcal/mol

---

CC(N)[C:2](O)=[CH2:1].CNCS[SH:3] → CNCS[S:3][C@:2](O)([C@H](C)N)[CH3:1] (addition): broken S3–H4; formed C1–H4, C2–S3; barrier 37.8 kcal/mol; ΔE = -25.8 kcal/mol

CC(N)[C:2](O)=[CH2:1].C[NH:3]CSS → C[C@@H](N)[C@@:2](O)([CH3:1])[N:3](C)CSS (addition): broken N3–H4; formed C1–H4, C2–N3; barrier 49.0 kcal/mol; ΔE = -14.6 kcal/mol

CC(N)[C:2](O)=[CH2:1].CNCS[SH:3] → CNCS[S:3][CH2:1][C@@H:2](O)[C@H](C)N (addition): broken S3–H4; formed C1–S3, C2–H4; barrier 55.2 kcal/mol; ΔE = -19.8 kcal/mol